[1,3] hydrogen shift, calculated (gas phase, no zero-point energy; closed-shell steps only; machine-learned potential)

(barrier; eV)
[BH3-][n+]1ccccc1C=C → BN1CC=CC=C1C=C: 1.79 ± 0.03
CCNC=N → CC/N=C/N: 2.06 ± 0.02
CC1(O)CN=C=CN1O → CC1(O)C[N+]#CCN1[O-]: 2.24 ± 0.03
CC(=O)NCOC(=O)/C=C/S → CC(=O)NCOC(=O)CC=S: 2.49 ± 0.03
CS(=O)(=O)COC(=O)/C=C/O → CS(=O)(=O)COC(=O)CC=O: 2.56 ± 0.03
C#C/N=C/CSN → C#CN/C=C\SN: 2.88 ± 0.02
C=C(N)C(=N)C=S → CC(=N)C(=N)C=S: 2.99 ± 0.02
O=C1COCC(=O)C1 → O=C1COC=C(O)C1: 3.13 ± 0.01
O=C(/C=C/F)OCO → OCOC(O)=C=CF: 3.29 ± 0.02
C=CC(N)(CF)CCl → C=CC([NH3+])([CH-]F)CCl: 3.36 ± 0.02
C=CC(=O)OCSC → C=C=C(O)OCSC: 3.36 ± 0.02
CCC1=C(C)C(C)N1C → C/C=C1/[C-](C)C(C)[NH+]1C: 3.44 ± 0.03
C=CC(=O)OCC(N)=O → C=C=C(O)OCC(N)=O: 3.46 ± 0.03
CC(N)=C1C=CC(=[NH2+])C=C1 → CC(=[NH2+])C1=CCC(=N)C=C1: 3.65 ± 0.03
CC[C@@]12C[C@@H](CO1)N2N → CCC12C[C-](CO1)N2[NH3+]: 3.87 ± 0.03